Computed reactions and their energies (gas phase, electronic energies; products apart; ±0.6 kcal/mol)

# CC(CCO)PC(N)N
* CC(P)CCO.N=CN, reaction energy +10.5 kcal/mol
* CC(CCO)PC=N.N, reaction energy +13.5 kcal/mol  (loss of ammonia)
* CC(CCO)[PH](N)=CN, reaction energy +21.5 kcal/mol  ([1,2] shift of a group)
* CC1CCOP1.NCN, reaction energy -3.6 kcal/mol
* C/C=P\C(N)N.CCO, reaction energy +23.0 kcal/mol  (loss of ethanol)
* C=O.CC(C)PC(N)N, reaction energy +18.4 kcal/mol  (loss of formaldehyde)


# CC1(C)C[C@@H](N)[C@@]1(O)S
* CC1(C)CC(N)C1=S.O, reaction energy +11.6 kcal/mol  (loss of water)
* CC1(C)CC(N)C1=O.S, reaction energy +11.1 kcal/mol  (loss of hydrogen sulfide)
* CC(C)CC(N)C(O)=S, reaction energy -13.9 kcal/mol
* CC(C)(CCN)C(=O)S, reaction energy -14.6 kcal/mol
* CC(C)CC(N)C(=O)S, reaction energy -15.6 kcal/mol
* CC(C)(CC=N)C(O)S, reaction energy -1.8 kcal/mol


# C=C(C)OCCOC(C)N
* C=COC(C)N.CC(C)=O, reaction energy -0.4 kcal/mol  (loss of acetone)
* C=C(C)OCCO.CC=N, reaction energy +14.8 kcal/mol
* C#CC.CC(N)OCCO, reaction energy +32.2 kcal/mol
* C=CC.CC(N)OCC=O, reaction energy +13.2 kcal/mol  (loss of propene)